Ring opening, calculated barrier and reaction energy (gas phase, no zero-point energy; closed-shell steps only)

barrier, reaction energy in kcal/mol
C[C@@H]1CCC[C@H]2S[C@]12N | C[C@@H]1CCC[C@@H]([S-])C1=[NH2+] | 6.4 ± 0.7 | -16.6 ± 0.7
COC(=O)ON1OS1 | COC(=O)ON=S=O | 17.2 ± 2.1 | -54.6 ± 0.6
COC(=O)ON1OS1 | COC(=O)O[N+](=O)[S-] | 24.9 ± 2.1 | -26.0 ± 0.6
C=C=N[C@@H](C)[C@@H](C)N1OP1 | C=C=N[C@@H](C)[C@@H](C)/N=[PH+]\[O-] | 25.0 ± 2.1 | -52.6 ± 0.7
CN1NSC1(C)Br | C[N+](=N)C(C)([S-])Br | 25.3 ± 2.1 | 1.5 ± 0.5
CCC1OC=C1C | CC/C=C(\C)C=O | 26.9 ± 0.3 | -26.4 ± 0.3
PSCC1=CCO1 | C=CC(=O)CSP | 27.7 ± 0.5 | -27.1 ± 0.5
NC1=C2OC(CC1=O)C2=O | [NH2+]=C1C(=O)CC=C([O-])C1=O | 32.1 ± 2.1 | -25.7 ± 2.2
CC1=C(Cl)C(F)N1 | CC(=N)/C(Cl)=C/F | 32.2 ± 0.5 | -14.0 ± 0.5
CCC1([SiH2]C)CC2=C1CCC2 | C=C1CCC/C1=C(/CC)[SiH2]C | 37.0 ± 0.8 | -18.1 ± 0.8
C#COC1=NCC1 | C#COC(=C)N=C | 37.5 ± 0.5 | -0.5 ± 0.5
CCC1(C2=CCNS[SiH2]2)NO1 | CC/C(=[NH+]\[O-])C1=CCNS[SiH2]1 | 41.0 ± 2.1 | -8.5 ± 0.8
CCC1(N)NO1 | CCC(=[NH2+])O[NH-] | 43.3 ± 0.5 | 19.5 ± 0.5
CC1CC=NC=C1CN | C=C/N=C\C(=C\C)CN | 52.4 ± 0.6 | 23.6 ± 0.6